Calculated start, saddle point and product (electronic energies, gas phase; ±0.6 kcal/mol)

CN[C@]1(C)CCC[Si@@H]1C → C=C1CCC[SiH]1C.CN (loss of methylamine)

26
reactant, positions in Å
C 0.777 -0.649 -2.513
N 1.158 0.197 -1.392
C 0.062 0.512 -0.465
C -1.016 1.290 -1.214
C 0.630 1.378 0.674
C -0.352 1.413 1.846
C -0.771 -0.035 2.184
Si -0.687 -0.945 0.535
C 0.474 -2.408 0.629
H 0.174 -1.522 -2.228
H 1.676 -1.004 -3.014
H 0.203 -0.074 -3.237
H 1.896 -0.262 -0.872
H -0.566 2.156 -1.705
H -1.511 0.680 -1.969
H -1.790 1.642 -0.531
H 0.871 2.377 0.304
H 1.570 0.929 1.016
H 0.087 1.916 2.707
H -1.233 1.991 1.564
H -1.738 -0.078 2.683
H -0.043 -0.485 2.866
H -2.013 -1.389 0.040
H 0.577 -2.921 -0.328
H 0.114 -3.132 1.360
H 1.467 -2.086 0.949

26
transition state, 66.3 kcal/mol above the reactant
C 0.845 -0.672 -2.461
N 1.057 0.423 -1.506
C -0.015 0.566 -0.414
C -0.986 1.458 -1.161
C 0.623 1.310 0.768
C -0.402 1.318 1.904
C -0.941 -0.115 2.104
Si -0.779 -0.950 0.421
C 0.314 -2.469 0.591
H 0.972 -1.639 -1.984
H 1.543 -0.574 -3.288
H -0.174 -0.571 -2.835
H 2.017 0.451 -1.167
H 0.539 1.357 -1.944
H -1.855 0.952 -1.581
H -1.299 2.334 -0.594
H 0.900 2.324 0.465
H 1.534 0.796 1.101
H 0.036 1.716 2.820
H -1.222 1.976 1.619
H -1.950 -0.114 2.514
H -0.311 -0.659 2.812
H -2.045 -1.354 -0.226
H 0.400 -3.042 -0.333
H -0.102 -3.136 1.348
H 1.319 -2.192 0.917

26
product, +13.3 kcal/mol relative to the reactant
C 1.844 -0.810 -2.830
N 2.156 0.400 -2.075
C -0.881 0.848 0.035
C -1.148 1.284 -1.201
C -0.265 1.716 1.115
C -0.841 1.264 2.464
C -0.759 -0.273 2.535
Si -1.255 -0.822 0.804
C -0.251 -2.230 0.108
H 1.731 -1.714 -2.225
H 2.628 -0.990 -3.564
H 0.917 -0.655 -3.379
H 1.404 0.611 -1.433
H 2.992 0.268 -1.524
H -1.605 0.642 -1.945
H -0.919 2.297 -1.515
H -0.431 2.778 0.926
H 0.819 1.554 1.130
H -0.319 1.738 3.296
H -1.887 1.574 2.520
H -1.368 -0.681 3.341
H 0.274 -0.579 2.723
H -2.695 -1.153 0.706
H -0.488 -2.390 -0.945
H -0.457 -3.159 0.641
H 0.816 -2.021 0.185

Bond lengths, start to saddle to product (Å; atoms in order): N2-C3 1.47, 1.54, 3.73; C4-H14 1.09, 1.72, 4.28; N2-H14 2.63, 1.15, 1.01


C[C@@H]1O[C@H](N)[C@@]1(Br)C=O → C/C=C(\Br)C=O.NC=O (retro-[2+2] cycloaddition)

17
reactant, positions in Å
C 2.167 -0.316 -0.405
C 0.850 -0.547 0.272
O -0.015 -1.425 -0.479
C -1.165 -0.620 -0.218
N -1.989 -0.500 -1.347
C -0.235 0.544 0.315
Br -0.017 1.997 -0.934
C -0.604 1.100 1.667
O -0.661 0.389 2.640
H 2.774 0.385 0.168
H 2.699 -1.265 -0.466
H 2.027 0.072 -1.410
H 0.985 -0.930 1.288
H -1.747 -1.010 0.621
H -2.920 -0.182 -1.129
H -1.578 0.065 -2.077
H -0.848 2.173 1.715

17
transition state, 22.5 kcal/mol above the reactant
C 2.206 -0.233 -0.469
C 0.884 -0.288 0.242
O -0.003 -1.181 -0.587
C -1.207 -0.786 -0.234
N -2.149 -0.888 -1.145
C 0.096 0.961 0.408
Br 0.348 2.385 -0.827
C -0.620 1.215 1.592
O -0.890 0.322 2.421
H 2.883 0.408 0.094
H 2.637 -1.230 -0.538
H 2.092 0.182 -1.467
H 0.961 -0.766 1.218
H -1.484 -0.695 0.820
H -3.109 -0.726 -0.900
H -1.894 -0.980 -2.114
H -1.026 2.230 1.710

17
product, -13.4 kcal/mol relative to the reactant
C 2.303 0.353 -0.645
C 1.187 0.569 0.308
O -0.205 -1.992 -0.768
C -1.301 -1.761 -0.294
N -2.462 -2.223 -0.809
C 0.533 1.705 0.566
Br 0.953 3.363 -0.245
C -0.596 1.769 1.523
O -1.098 0.788 2.026
H 3.190 0.016 -0.108
H 2.023 -0.448 -1.330
H 2.546 1.250 -1.205
H 0.836 -0.296 0.858
H -1.440 -1.140 0.601
H -3.338 -2.002 -0.376
H -2.443 -2.800 -1.630
H -0.965 2.779 1.752

Bond lengths, start to saddle to product (Å; atoms in order): C2-O3 1.44, 1.51, 3.11; C4-C6 1.58, 2.27, 4.01


C=C(C)C(NCC)OC → C=O.CCNC=C(C)C (loss of formaldehyde)

24
reactant, positions in Å
C -2.725 0.415 0.123
C -1.449 0.799 0.074
C -1.021 2.226 0.228
C -0.359 -0.211 -0.178
N 0.660 -0.131 0.820
C 1.672 -1.179 0.718
C 2.731 -0.983 1.785
O 0.218 0.010 -1.473
C -0.591 -0.467 -2.525
H -3.000 -0.626 0.016
H -3.522 1.128 0.290
H -1.882 2.889 0.263
H -0.380 2.526 -0.601
H -0.456 2.360 1.152
H -0.781 -1.222 -0.156
H 1.105 0.778 0.769
H 2.135 -1.208 -0.273
H 1.166 -2.134 0.869
H 3.475 -1.777 1.742
H 2.279 -0.979 2.776
H 3.250 -0.033 1.644
H -0.730 -1.550 -2.452
H -1.574 0.010 -2.530
H -0.076 -0.236 -3.455

24
transition state, 42.5 kcal/mol above the reactant
C -2.508 0.295 -0.570
C -1.373 0.673 0.147
C -0.954 2.109 0.245
C -0.436 -0.329 0.373
N 0.767 -0.124 0.963
C 1.777 -1.170 0.876
C 2.898 -0.909 1.861
O 0.108 -0.395 -1.667
C -0.867 -0.335 -2.521
H -2.881 -0.716 -0.456
H -3.260 1.037 -0.807
H -1.790 2.773 0.032
H -0.158 2.328 -0.473
H -0.583 2.350 1.243
H -0.747 -1.363 0.329
H 1.135 0.807 0.837
H 2.159 -1.246 -0.145
H 1.283 -2.115 1.108
H 3.655 -1.689 1.793
H 2.518 -0.876 2.879
H 3.386 0.044 1.648
H -1.234 -1.280 -2.945
H -1.917 0.049 -1.868
H -0.834 0.484 -3.253

24
product, +5.7 kcal/mol relative to the reactant
C -2.838 0.482 -0.628
C -1.455 0.668 -0.081
C -0.912 2.066 0.016
C -0.747 -0.375 0.386
N 0.505 -0.288 0.982
C 1.350 -1.470 0.899
C 2.672 -1.218 1.592
O 1.555 0.549 -1.774
C 0.556 0.058 -2.241
H -3.120 -0.569 -0.646
H -3.576 1.019 -0.027
H -1.607 2.786 -0.412
H 0.043 2.172 -0.507
H -0.737 2.349 1.058
H -1.163 -1.375 0.358
H 1.007 0.546 0.709
H 1.533 -1.764 -0.141
H 0.818 -2.291 1.383
H 3.301 -2.105 1.558
H 2.512 -0.942 2.634
H 3.208 -0.408 1.098
H 0.405 -1.032 -2.267
H -2.918 0.872 -1.645
H -0.245 0.673 -2.677

Changing bonds at start, saddle and product (Å; atoms numbered as listed): C4-O8 1.43, 2.11, 3.29; C9-H23 1.09, 1.30, 3.62; C1-H23 2.92, 1.45, 1.09